Computed reactions, easiest found (gas phase, electronic energies; reactants and products apart; closed-shell steps only)

From C=C(C#N)CO.C=CC(O)(O)F
1. OCC1=C=NC(C(O)(O)F)CC1; barrier 1.28 ± 0.04 eV, energy change 0.42 ± 0.04 eV
2. CC(C/C(C#N)=C/O)C(O)(O)F; barrier 1.40 ± 0.04 eV, energy change -1.62 ± 0.04 eV
3. C=C[C@@](O)(F)OC[C@@H](C#N)CO; barrier 2.31 ± 0.04 eV, energy change -0.61 ± 0.04 eV

From CC(C)=C(C)/C(C)=N/S
1. C=C(C)/C(C)=C(/C)NS; barrier 1.43 ± 0.03 eV, energy change 0.33 ± 0.03 eV

From CC1=C(CC=O)C(C)OC1
1. C=C1[C@@H](C)OC[C@]1(C)C=O; barrier 2.56 ± 0.02 eV, energy change 0.11 ± 0.02 eV
2. C=C/C(CC=O)=C(/C)CO; barrier 2.96 ± 0.02 eV, energy change 0.61 ± 0.02 eV
3. C.Cc1cocc1CC=O; barrier 3.19 ± 0.02 eV, energy change 0.15 ± 0.02 eV
4. C=C(C)C(CC=O)C(C)=O; barrier 3.54 ± 0.02 eV, energy change -0.15 ± 0.02 eV

From CCO[C@@]12OCNN1[C@@H](Cl)O2
1. CCOC1=NNCO1.O=CCl; barrier 1.18 ± 0.03 eV, energy change -0.01 ± 0.03 eV
2. CCOC(=O)OCN/N=C/Cl; barrier 1.79 ± 0.03 eV, energy change -1.03 ± 0.03 eV
3. [CH]NNC(Cl)OC(=O)OCC; barrier 4.23 ± 0.03 eV, energy change 0.78 ± 0.03 eV
4. CCOC1(O[C]Cl)N=NCO1.[H][H]; barrier 4.32 ± 0.03 eV, energy change 3.00 ± 0.03 eV

From CNOC(OCF)/C(Br)=C\F
1. CNO/C=C(/Br)CF.O=CF; barrier 2.09 ± 0.03 eV, energy change -0.06 ± 0.03 eV
2. C=N.OC(OCF)/C(Br)=C\F; barrier 2.53 ± 0.03 eV, energy change -0.85 ± 0.03 eV

From C[C@@H]1S[C@@H]1OC#CC(=O)F
1. CC(C=S)C(=C=O)C(=O)F; barrier 1.73 ± 0.04 eV, energy change -1.93 ± 0.03 eV
2. C/C(S)=C\OC#CC(=O)F; barrier 2.46 ± 0.09 eV, energy change 0.07 ± 0.03 eV
3. C=CC(S)OC#CC(=O)F; barrier 2.49 ± 0.03 eV, energy change 0.15 ± 0.03 eV
4. C/C=C(/S)OC#CC(=O)F; barrier 2.53 ± 0.09 eV, energy change 0.08 ± 0.03 eV

From CC1(C)[SiH2]CC=C=C1N
1. CC1(C)[SiH2]CC=CC1=N; barrier 1.43 ± 0.03 eV, energy change -1.47 ± 0.03 eV
2. C=C[C@@H]1[Si@H]2C(C)(C)[C@@]12N; barrier 2.86 ± 0.03 eV, energy change -0.03 ± 0.03 eV

From CCC1(N)ON=C(O)OP1O
1. CCC1(N)ONC(=O)OP1O; barrier 1.73 ± 0.03 eV, energy change -0.32 ± 0.03 eV
2. CCC1(P(O)O)NC(O)=NO1; barrier 2.19 ± 0.04 eV, energy change -0.16 ± 0.03 eV
3. CCC(N)(ON=C=O)P(O)O; barrier 2.37 ± 0.03 eV, energy change 0.41 ± 0.03 eV
4. CCC(=N)P(O)O/C(O)=[NH+]\[O-]; barrier 2.43 ± 0.04 eV, energy change 1.14 ± 0.04 eV
5. CCC(=N)P(O)O/C(O)=N\O; barrier 2.52 ± 0.03 eV, energy change 0.45 ± 0.03 eV
6. CCC(=N)P(O)OC(O)N=O; barrier 2.79 ± 0.03 eV, energy change 1.40 ± 0.03 eV

From N=CC1(/N=C/O)COCC1=O
1. N=CC1(NC=O)COCC1=O; barrier 1.61 ± 0.04 eV, energy change -0.66 ± 0.03 eV
2. C#N.[O-]C1=C(/[NH+]=C/O)COC1; barrier 2.07 ± 0.03 eV, energy change 1.71 ± 0.03 eV
3. C#N.O=C1COC/C1=N\CO; barrier 2.54 ± 0.03 eV, energy change 1.06 ± 0.03 eV

From COS[C@@]12C[C@]1(C)O[C@@H]2F
1. COS/C(=C/F)CC(C)=O; barrier 1.18 ± 0.03 eV, energy change -1.06 ± 0.03 eV
2. COSC1=C(C)C1.O=CF; barrier 2.78 ± 0.03 eV, energy change 0.83 ± 0.03 eV
3. C=C1C[C@@]1(SOC)[C@H](O)F; barrier 3.22 ± 0.03 eV, energy change 0.07 ± 0.03 eV

From C#C[C@@H](OCC)[C@H](C)O
1. C=C=CC(C)O.CC=O; barrier 2.03 ± 0.02 eV, energy change 0.21 ± 0.02 eV
2. C=C=COCC.CC=O; barrier 2.15 ± 0.02 eV, energy change 0.64 ± 0.02 eV
3. C=C=COCC.C=CO; barrier 2.50 ± 0.02 eV, energy change 1.04 ± 0.02 eV
4. C#CC(C=C)OCC.O; barrier 3.32 ± 0.02 eV, energy change 0.82 ± 0.02 eV
5. CCOC1=CCOC1C; barrier 3.68 ± 0.02 eV, energy change -1.09 ± 0.02 eV
6. C#CCOCC.CC=O; barrier 4.00 ± 0.02 eV, energy change 0.79 ± 0.02 eV
7. C.C#CC(C=O)OCC; barrier 4.09 ± 0.02 eV, energy change 0.75 ± 0.02 eV

From CC(CC1=C(C)CC1)=C(Cl)Cl
1. C=C(C)C(=C)CC(C)=C(Cl)Cl; barrier 1.63 ± 0.03 eV, energy change -0.28 ± 0.03 eV
2. C=C1CC[C@@]12C[C@@]2(C)C(Cl)Cl; barrier 2.00 ± 0.04 eV, energy change 0.25 ± 0.03 eV
3. C[C@@]12CC[C@@]13C[C@@]3(C)C2(Cl)Cl; barrier 3.32 ± 0.09 eV, energy change 0.61 ± 0.03 eV
4. CCC(C)=C=CC(C)=C(Cl)Cl; barrier 4.17 ± 0.03 eV, energy change 0.10 ± 0.03 eV